[R]CC#N with bromide (substitution at carbon): computed barriers for 19 substituents R (gas phase, electronic energies; relative to the pair in contact; products in contact; closed-shell steps only; lowest routes found; ±0.02 eV)

R = cyanomethyl: N#CCCC#N.[Br-] → N#CCCBr.[C-]#N

barrier relative to R = H, reaction energy (eV)
- methoxycarbonyl  -0.12  1.87
- formyl  -0.08  1.94
- acetoxy  -0.08  1.63
- acetyl  -0.07  1.90
- trifluoromethoxy  -0.06  1.72
- propynyl  -0.04  1.86
- vinyl  -0.03  1.76
- H  0.00  1.96
- isopropenyl  0.05  1.91
- chloro  0.15  1.84
- cyanomethyl  0.19  1.86
- mercapto  0.21  2.17
- cyclopropyl  0.25  1.97
- hydroxymethyl  0.29  1.76
- acetamido  0.30  1.56
- trifluoromethyl  0.32  2.13
- difluoromethyl  0.38  2.25
- tert-butyl  0.46  1.92
- methylsulfonyl  0.51  2.20
(R = H: 2.22 eV)